Lowest calculated barriers found (gas phase, no zero-point energy; relative to separate molecules; ±9 kJ/mol)

**C=C/C=C\CO.OC1=CC=C=C1**

| product | barrier (kJ/mol) | reaction energy (kJ/mol) | kind |
|---|---|---|---|
| OC/C=C\C=C/C1C=CC(O)=C1 | 23 | -361 | addition |